Calculated reaction energies (gas phase, electronic energies; reactants and products apart; closed-shell steps only)

reaction, reaction energy (kcal/mol)
CN1C/C1=C\C=C\N>>C/N=C1\C=CC(N)C1,-39.0 ± 0.6
CN1C/C1=C\C=C\N>>CN1C[C@@]12C=C[C@@H]2N,6.4 ± 0.6
CN1C/C1=C\C=C\N>>C/N=C1/C=CC(N)C1,-40.3 ± 0.6
CN1C/C1=C\C=C\N>>NC/C=C\C12CN1C2,7.9 ± 0.6
CN1C/C1=C\C=C\N>>CN1C=C1/C=C\CN,33.2 ± 0.6
C=C(O)C(=C)C(=C)O>>C=C(O)C1=C(O)CC1,-0.6 ± 0.3
C=C(O)C(=C)C(=C)O>>C=C(O)C(=C)C(C)=O,-13.6 ± 0.3
CO[C@@H]1CC[C@H]1N>>C=C.CO/C=C\N,21.5 ± 0.5
CO[C@@H]1CC[C@H]1N>>CO[C-]1CCC1[NH3+],72.4 ± 0.5
CO[C@@H]1CC[C@H]1N>>CO.NC1C=CC1,24.2 ± 0.5
CO[C@@H]1CC[C@H]1N>>C=C(OC)C(C)N,-8.2 ± 0.5
CO[C@@H]1CC[C@H]1N>>CCC(C=N)OC,-6.7 ± 0.5
CC(=S)OCS.FC1=CCCO1>>C=C(OCS)S[C@@H]1CCO[C@H]1F,-10.6 ± 0.9
C[C@@](O)(CF)[C@@](O)(F)CN>>CC(O)(CF)C(=O)CN.F,13.3 ± 0.7
C[C@@](O)(CF)[C@@](O)(F)CN>>CC(O)CF.NCC(=O)F,10.3 ± 0.7
CC(=O)COP.O=C1C=NC1>>C[C@@H](COP)O[C@@H]1N=CC1=O,-4.0 ± 0.8
NC1CCN=C1O>>NC1CCNC1=O,-12.6 ± 0.5
NC1CCN=C1O>>N.OC1=NCC=C1,10.8 ± 0.5
NC1CCN=C1O>>N[C@@]12CCN1[C@H]2O,43.0 ± 0.5
NC1CCN=C1O>>O[C@@]12NCC[C@@H]1N2,25.0 ± 0.5
NC1CCN=C1O>>NCCCN=C=O,1.1 ± 0.5
NC1CCN=C1O>>N=CCCN[C]O,42.9 ± 0.5
NC1CCN=C1O>>N/C=C/C/N=C/O,18.5 ± 0.5
NC1CCN=C1O>>CC/N=C(/O)C=N,15.5 ± 0.5
CC(C)(S)OS>>CC(C)=S.OS,14.9 ± 0.4
CC(C)(S)OS>>CC(C)=O.SS,-11.1 ± 0.4
CCOC1=C=CCOC1>>C#CC(=C)OCC.C=O,7.3 ± 0.4
CCOC1=C=CCOC1>>C=CC#COCC.C=O,15.6 ± 0.4
CCOC1=C=CCOC1>>CCC1=CCOCC1=O,-59.1 ± 0.4
NCS/C=C/O>>C=N.OCC=S,24.7 ± 0.4
NCS/C=C/O>>NCC(O)C=S,-1.0 ± 0.4
NCS/C=C/O>>C=N.O/C=C/S,24.1 ± 0.4
NCS/C=C/O>>NCSCC=O,-5.8 ± 0.4
NCS/C=C/O>>NCSC=C=O.[H][H],29.1 ± 0.4
CC[C@@H]1O[C@H]1CN>>CCC(C=O)CN,-17.8 ± 0.5
CC[C@@H]1O[C@H]1CN>>CCCC(=O)CN,-24.4 ± 0.5
CC[C@@H]1O[C@H]1CN>>CCC(=O)CCN,-24.8 ± 0.5
CC[C@@H]1O[C@H]1CN>>C/C=C/C(O)CN,-11.3 ± 0.5
CC[C@@H]1O[C@H]1CN>>C/C=C\C(O)CN,-9.9 ± 0.5
CC[C@@H]1O[C@H]1CN>>CCC(O)/C=C\N,-14.9 ± 0.5
CC[C@@H]1O[C@H]1CN>>CCC(O)/C=C/N,-14.1 ± 0.5
CC[C@@H]1O[C@H]1CN>>CCC1O[C-]1C[NH3+],69.5 ± 0.5
C=C(C(=O)O)C(C)=C=N>>CC1=C(C(=O)O)CC1=N,-3.7 ± 0.6
C=C(C(=O)O)C(C)=C=N>>C/C(C#N)=C(/C)C(=O)O,-23.7 ± 0.7
C=C(C(=O)O)C(C)=C=N>>C=C1C(=O)OC(N)=C1C,-19.8 ± 0.6
C=C(C(=O)O)C(C)=C=N>>C=C1C(=O)OC(=N)C1C,-21.2 ± 0.6
C=C(C(=O)O)C(C)=C=N>>CC(=C=N)C1(C)OC1=O,24.1 ± 0.6
C=C(C(=O)O)C(C)=C=N>>CC1=C2CC2(O)OC1=N,49.6 ± 0.7
C=C(C(=O)O)C(C)=C=N>>C=C1C(=N)OC(O)=C1C,-5.5 ± 0.6
C=C(C(=O)O)C(C)=C=N>>C=C(C(=O)O)C1(C)C=N1,18.8 ± 0.6